Substituent effects on [R]C=CC(=O)OC with bromide (substitution at carbon), calculated (gas phase, no zero-point energy; relative to the pair in contact; products in contact; closed-shell steps only; lowest routes found; ±3 kJ/mol)

R = chloromethyl: COC(=O)/C=C/CCl.[Br-] → CBr.O=C([O-])/C=C/CCl

R,barrier relative to R = H / kJ/mol,reaction energy / kJ/mol
trifluoromethoxy,-4,29
H,0,46
propynyl,5,48
dimethylphosphino,10,54
acetoxy,10,50
4-cyanophenyl,16,52
4-pyridyl,20,64
ethyl,23,62
4-fluorophenyl,30,83
chloromethyl,31,88
phenyl,35,71
carbamoyl,52,91
(R = H: 255 kJ/mol)